Isomers, calculated energies in kcal/mol (electronic energies, gas phase; best shapes found)

| isomer | energy |
|---|---|
| C[C@@H]1C[C@H]2C[C@]1(O)OC(=O)S2 | 0.0 |
| C[C@@H]1C[C@@H](C)C(=O)OC(=O)S1 | 0.3 ± 0.8 |
| C=CCC(C)C(=O)OC(=O)S | 17.7 ± 0.8 |
| CC(=C=O)CC(C)SC(=O)O | 19.0 ± 0.8 |
| C/C=C/C(C)C(=O)OC(O)=S | 21.7 ± 0.8 |
| C=CCC(C)C(=O)OC(O)=S | 24.1 ± 0.8 |

| isomer | energy |
|---|---|
| CC(=C=S)O/C(Cl)=C/S | 0.0 |
| CS1#CC=1C(S)C(=O)Cl | 20.7 ± 0.6 |
| CSC#CO/C(Cl)=C/S | 21.8 ± 0.6 |
| CSC#C/[O+]=C(\Cl)C[S-] | 70.8 ± 2.1 |

| isomer | energy |
|---|---|
| C=CC(C)C[SiH2]F | 0.0 |
| C[C@@H]1C[SiH2]C[C@H]1F | 24.5 ± 0.5 |
| CC(C)C(F)C=[SiH2] | 66.5 ± 0.5 |

| isomer | energy |
|---|---|
| O=C1CCOS1 | 0.0 |
| C=CC(=O)SO | 5.3 ± 0.4 |
| CC1C(=O)S1=O | 34.8 ± 0.4 |
| C=C=C(O)SO | 41.0 ± 0.4 |